Easiest reactions found, calculated (gas phase, electronic energies; relative to separate molecules; products apart, ions in contact; closed-shell steps only; from a machine-learned potential)

CCC1C=NSC1

| product | reaction energy (kcal/mol) | barrier (kcal/mol) | kind |
|---|---|---|---|
| CCC1=CN=[SH]C1 | 41.0 ± 0.5 | 53.4 ± 0.5 | [1,4] hydrogen shift |
| C1=CNSC1.C=C | 38.2 ± 0.5 | 66.4 ± 0.5 | loss of ethylene |
| CCC1[C]NSC1 | 35.3 ± 0.5 | 74.2 ± 0.5 | [1,2] hydrogen shift |
| CC/C(C)=C/N=S | 28.2 ± 2.1 | 80.3 ± 0.5 |  |
| C=C(CC)CN=S | 39.1 ± 2.1 | 85.5 ± 0.5 |  |

FNC1C=C1.O=C=C/C=N/S

| product | reaction energy (kcal/mol) | barrier (kcal/mol) | kind |
|---|---|---|---|
| O=C1C=CN(S)[C@H]2[C@@H](NF)[C@@H]12 | -67.4 ± 0.8 | 15.3 ± 0.8 | [4+2] cycloaddition |
| O=C(C/C=N/S)N(F)C1C=C1 | -31.1 ± 0.8 | 32.0 ± 0.8 | addition |

C=C(N)C(=O)C1CN1

| product | reaction energy (kcal/mol) | barrier (kcal/mol) | kind |
|---|---|---|---|
| C=N/C=C(\O)C(=C)N | -2.3 ± 0.6 | 53.8 ± 0.6 |  |
| N=C1C[C@]1(O)[C@@H]1CN1 | 38.6 ± 0.6 | 54.5 ± 0.6 |  |
| C[C@]1(N)C(=O)[C@H]2CN21 | 10.7 ± 0.6 | 64.9 ± 0.6 |  |
| C=C(N)/C(O)=C/C=N | -15.2 ± 0.6 | 66.4 ± 2.1 |  |
| CC(=N)C(=O)C1CN1 | 1.6 ± 0.6 | 71.7 ± 0.6 | [1,3] hydrogen shift |
| C=C(N)C(=O)C1[CH-][NH2+]1 | 50.0 ± 0.6 | 71.8 ± 0.6 | [1,2] hydrogen shift |
| C=C(N)/C(O)=C1/CN1 | 25.0 ± 0.6 | 72.6 ± 0.6 | [1,3] hydrogen shift |

C=C[C@H](C)[C@H](Br)COC

| product | reaction energy (kcal/mol) | barrier (kcal/mol) | kind |
|---|---|---|---|
| Br.C=CC(C)/C=C/OC | 19.4 ± 0.7 | 57.8 ± 0.7 | loss of hydrogen bromide |
| C=C[C@@H](COC)[C@H](C)Br | 1.4 ± 0.6 | 61.3 ± 0.7 |  |
| CO[C@@H]1[C@@H](C)[C@H](C)[C@@H]1Br | -0.7 ± 0.6 | 64.2 ± 2.1 |  |
| CO[C@H]1[C@@H](C)[C@H](C)[C@@H]1Br | -1.2 ± 0.6 | 69.4 ± 2.1 |  |
| C=CC(C)C(=C)Br.CO | 18.3 ± 0.6 | 75.8 ± 0.6 | loss of methanol |
| COC[C@@H](Br)[C@H]1C[C@@H]1C | 5.6 ± 0.6 | 86.9 ± 2.1 |  |
| C.C=C[C@H](C)[C@H](Br)C=O | 2.1 ± 0.6 | 91.4 ± 2.1 | loss of methane |

C#CSCCC.C[SiH2]/C=C\O

| product | reaction energy (kcal/mol) | barrier (kcal/mol) | kind |
|---|---|---|---|
| CCCS/C=C/C(C=O)[SiH2]C | -44.5 ± 0.8 | 24.2 ± 0.8 | addition |
| CCCS[C]C[SiH](C)/C=C\O | -8.0 ± 0.8 | 39.8 ± 0.8 | addition |
| C=C(O/C=C\[SiH2]C)SCCC | -29.8 ± 0.8 | 47.5 ± 0.8 | addition |
| CCCS[C]CC[SiH2]/C=C\O | 9.8 ± 0.8 | 62.9 ± 2.2 | addition |

COCO/C(C)=[O+]\CBr

| product | reaction energy (kcal/mol) | barrier (kcal/mol) | kind |
|---|---|---|---|
| C=O.CC(=O)[O+](C)CBr | 24.2 ± 0.6 | 74.1 ± 0.6 | loss of formaldehyde |
| CO[C]O/C(C)=[O+]\CBr.[H][H] | 70.4 ± 0.6 | 100.3 ± 0.6 | loss of hydrogen |

CC#COCl.CC/N=C/CO

| product | reaction energy (kcal/mol) | barrier (kcal/mol) | kind |
|---|---|---|---|
| C/C=N/C(Cl)CO.CC=C=O | -79.3 ± 0.8 | 13.1 ± 2.1 |  |

C1=C2CSCC12.S=CCOCS

| product | reaction energy (kcal/mol) | barrier (kcal/mol) | kind |
|---|---|---|---|
| SCOC[C@H]1S[C@@]12C=CCSC2 | -75.8 ± 0.8 | 6.3 ± 0.8 |  |